Easiest reactions found, calculated (gas phase, no zero-point energy; reactants and products apart; machine-learned potential, ±0.04 eV)

reactant: N=CN=C(O)O.O=C1CPC1F
product: N/C=N\C(=O)O.OC1=CPC1F
barrier: 1.23 eV
reaction energy: -0.03 eV

reactant: N=CN=C(O)O.O=C1CPC1F
product: N/C=N\C(O)(O)P1CC(=O)C1F
barrier: 1.71 eV
reaction energy: -0.19 eV

reactant: N=CN=C(O)O.O=C1CPC1F
product: O=C1CP(N/C=N\C(O)O)C1F
barrier: 2.17 eV
reaction energy: -0.40 eV